Computed reactions and their energies (gas phase, no zero-point energy; products apart; closed-shell steps only; machine-learned potential, ±0.7 kcal/mol)

COC(CN)SSC
1. COC(N)CSSC; ΔE = -2.9 kcal/mol
2. CO[C-](C[NH3+])SSC; ΔE = +53.5 kcal/mol  ([1,3] hydrogen shift)

C=C=C([C@@H](Br)CS)[C@H](C)F
1. Br.C=C=C(/C=C/S)C(C)F; ΔE = +17.2 kcal/mol  (loss of hydrogen bromide)
2. C=CF.CC#CC(Br)CS; ΔE = +26.4 kcal/mol
3. CC#CC(C)F.S/C=C/Br; ΔE = +27.1 kcal/mol
4. C#C/C(=C/C)C(Br)CS.F; ΔE = +13.0 kcal/mol  (loss of hydrogen fluoride)
5. C=C=C(CBr)C(C)F.C=S; ΔE = +27.1 kcal/mol

CCCC(CO)CB(O)S
1. CCCC(C)COB(O)S; ΔE = -29.7 kcal/mol
2. CCCC(C)CO.OB=S; ΔE = +18.0 kcal/mol
3. C=C(C)CCC.O.O=BS; ΔE = +28.6 kcal/mol
4. C=C(CCC)CB(O)S.O; ΔE = +7.8 kcal/mol  (loss of water)
5. C=O.CCCCCB(O)S; ΔE = +19.2 kcal/mol  (loss of formaldehyde)

CCC1(N)CCC(C)=CS1
1. CCC(=N)CCC(C)C=S; ΔE = +17.2 kcal/mol
2. CCC(=N)CC/C(C)=C\S; ΔE = +17.2 kcal/mol
3. C=C(C)C=S.C=C(N)CC; ΔE = +38.9 kcal/mol  (retro-[4+2] cycloaddition)
4. C=C.CC1=CS[C-]([NH3+])CC1; ΔE = +91.2 kcal/mol  (loss of ethylene)
5. CCC(=N)S/C=C(/C)CC; ΔE = +12.8 kcal/mol